Loss of formaldehyde, calculated reaction energy and barrier (gas phase, no zero-point energy; products apart; closed-shell steps only; from a machine-learned potential)

(reaction energy, barrier; kJ/mol)
CC(N)(N)COCN → C=O.CC(N)(N)CN: 67 ± 2, 307 ± 2
COC(N)CCO → C=O.COC(C)N: 85 ± 2, 405 ± 2
COC/C(C)=N/C(Cl)OC → C=O.COCC(C)/N=C\Cl: 39 ± 3, 202 ± 3
COC(=C=O)C1=CC(N)S1 → C=O.NC1C=C(C#CO)S1: 129 ± 3, 298 ± 3
C=C=C(N=C)OC → C=C=C=NC.C=O: 83 ± 2, 241 ± 2
C#CCC(CC)CO → C#CCCCC.C=O: 81 ± 1, 390 ± 1